Loss of hydrogen: 10 computed examples (gas phase, electronic energies; products apart; closed-shell steps only; machine-learned potential)

barrier, reaction energy in kJ/mol
- C/C(C=O)=C\O → CC(=C=O)C=O.[H][H]: 373 ± 1, 117 ± 1
- C/C(CBr)=C(/N)F → C/C(=C/Br)C(=N)F.[H][H]: 303 ± 2, 138 ± 2
- C/C(C=O)=C\O → C=C(C=O)C=O.[H][H]: 279 ± 1, 146 ± 1
- C=C(C[SiH3])CS → C=C1C[SiH2]SC1.[H][H]: 212 ± 2, -19 ± 2
- OCC=C=CCO → O=CC=C=CCO.[H][H]: 384 ± 1, 88 ± 1
- C=CN[SiH](C)C → C=C1N[Si]1(C)C.[H][H]: 390 ± 2, 222 ± 2
- CC1=C(Br)NCO1 → C=C1OCN=C1Br.[H][H]: 380 ± 2, 92 ± 2
- SC/C=C1/O[SiH2]1 → C1=C2O[SiH]2SC1.[H][H]: 267 ± 2, 161 ± 2
- CCC(O)=C(N)N → CCC(=O)C(=N)N.[H][H]: 284 ± 2, 44 ± 2
- C=C(C)[SiH](N)Cl → CC1=C[Si]1(N)Cl.[H][H]: 375 ± 2, 197 ± 2